Ring closure (ring of 4): 12 computed examples (electronic energies, gas phase; from a machine-learned potential)

reaction energy, barrier in kJ/mol
B[C@H](C)[C@@](C)(O)C=C | C=C[C@]1(C)[OH+][BH2-][C@@H]1C | -13 ± 2 | 24 ± 2
CNC(=C=O)C(F)=S | CNC1=C(F)SC1=O | 15 ± 2 | 28 ± 2
O=C=C1COCC(=O)C1=O | O=C1COCC2=C1OC2=O | 76 ± 2 | 91 ± 2
C=C(C)C(=C=NC)CC | CCC1=C(C)C/C1=N/C | -11 ± 3 | 150 ± 3
C=C1CSCC1=S | C1SCC2=C1CS2 | 40 ± 2 | 151 ± 2
CO/N=N/C(C)=C(C)C | CON1N=C(C)C1(C)C | 67 ± 3 | 155 ± 3
C=C=CC(=C)C(C)Cl | C=C1C=C(C(C)Cl)C1 | -18 ± 2 | 158 ± 2
C=NC(=C)[C@H](N=O)[C@@H](C)CBr | C[C@@H](CBr)[C@@H](N=O)C1=NCC1 | 6 ± 3 | 165 ± 3
C=C/C(=C/N)COC | COCC1=CCC1N | 66 ± 2 | 166 ± 2
C=C/C(CC)=C(\F)Br | CCC1=CCC1(F)Br | 10 ± 2 | 195 ± 2
C=C/C(=C\C(C)C)CN | CC(C)C1CC=C1CN | 33 ± 3 | 197 ± 3
C=C/C(O)=C(/CC)OC | CCC1(OC)CC=C1O | 23 ± 2 | 216 ± 2